Calculated reactions, lowest barriers found (gas phase, electronic energies; reactants and products apart; closed-shell steps only)

Reactant: C=NC(CN=O)ON
Product: C=NOC/N=C\ON
Barrier: 41.8 ± 0.6 kcal/mol
Reaction energy: -10.5 ± 0.6 kcal/mol

Reactant: C=NC(CN=O)ON
Product: NOC1=NCONC1
Barrier: 41.8 ± 0.6 kcal/mol
Reaction energy: -29.0 ± 0.6 kcal/mol

Reactant: C=NC(CN=O)ON
Product: C/N=C/CN=O.N=O
Barrier: 49.7 ± 0.6 kcal/mol
Reaction energy: 26.4 ± 0.6 kcal/mol

Reactant: C=NC(CN=O)ON
Product: O=NCC1NCNO1
Barrier: 52.6 ± 0.6 kcal/mol
Reaction energy: -11.3 ± 0.6 kcal/mol

Reactant: C=NC(CN=O)ON
Product: CN1ON=CC1ON
Barrier: 69.4 ± 0.7 kcal/mol
Reaction energy: 1.8 ± 0.6 kcal/mol

Reactant: CC1(O)NNC=C=C1F
Product: CC(=O)C(F)=C=CNN
Barrier: 36.1 ± 0.7 kcal/mol
Reaction energy: -11.1 ± 0.7 kcal/mol

Reactant: CC1(O)NNC=C=C1F
Product: CC(=N)O.N=CC#CF
Barrier: 41.8 ± 0.6 kcal/mol
Reaction energy: -3.0 ± 0.6 kcal/mol

Reactant: CC1(O)NNC=C=C1F
Product: CC1=NNC=C=C1F.O
Barrier: 49.0 ± 0.6 kcal/mol
Reaction energy: -12.4 ± 0.6 kcal/mol

Reactant: CC1(O)NNC=C=C1F
Product: CC([O-])=C=C=C[NH+]=N.F
Barrier: 52.9 ± 0.7 kcal/mol
Reaction energy: 4.3 ± 0.7 kcal/mol

Reactant: CC1(O)NNC=C=C1F
Product: CC(=O)NNC=C=CF
Barrier: 54.6 ± 0.6 kcal/mol
Reaction energy: -22.0 ± 0.6 kcal/mol

Reactant: CC1(O)NNC=C=C1F
Product: CC1([O-])N[NH+]=CC=C1F
Barrier: 65.7 ± 0.6 kcal/mol
Reaction energy: -11.2 ± 0.6 kcal/mol

Reactant: C[C@H]1CSN[C@@H]1C
Product: C=CC(C)CSN
Barrier: 71.1 ± 0.5 kcal/mol
Reaction energy: 15.5 ± 0.5 kcal/mol

Reactant: C[C@H]1CSN[C@@H]1C
Product: C[C-]1CS[NH2+]C1C
Barrier: 78.3 ± 0.5 kcal/mol
Reaction energy: 71.8 ± 0.5 kcal/mol

Reactant: C[C@H]1CSN[C@@H]1C
Product: C=C(C)C(C)NS
Barrier: 87.4 ± 0.5 kcal/mol
Reaction energy: 18.9 ± 0.5 kcal/mol

Reactant: C[C@H]1CSN[C@@H]1C
Product: C/C=N\SCCC
Barrier: 102.9 ± 0.5 kcal/mol
Reaction energy: 9.7 ± 0.5 kcal/mol

Reactant: C[C@]1(F)N=CS[C@@H]1C=O
Product: Cc1ncsc1C=O.F
Barrier: 46.9 ± 0.6 kcal/mol
Reaction energy: -6.0 ± 0.6 kcal/mol

Reactant: C[C@]1(F)N=CS[C@@H]1C=O
Product: C=C1N=CSC1C=O.F
Barrier: 57.7 ± 0.6 kcal/mol
Reaction energy: 14.4 ± 0.6 kcal/mol

Reactant: C[C@]1(F)N=CS[C@@H]1C=O
Product: C/C(F)=N/C1OC=CS1
Barrier: 59.8 ± 0.7 kcal/mol
Reaction energy: 14.6 ± 0.6 kcal/mol

Reactant: C[C@]1(F)N=CS[C@@H]1C=O
Product: CC1(F)N=CS/C1=C/O
Barrier: 66.2 ± 0.7 kcal/mol
Reaction energy: 4.6 ± 0.6 kcal/mol

Reactant: C[C@]1(F)N=CS[C@@H]1C=O
Product: C=N[C@](C)(F)[C@@H]1SC1=O
Barrier: 72.3 ± 0.7 kcal/mol
Reaction energy: 21.3 ± 0.6 kcal/mol

Reactant: C[C@]1(F)N=CS[C@@H]1C=O
Product: CC(C=O)/C(F)=N\C=S
Barrier: 77.1 ± 0.6 kcal/mol
Reaction energy: 17.0 ± 0.6 kcal/mol

Reactant: C[C@]1(F)N=CS[C@@H]1C=O
Product: CC1(F)C=CON1C=S
Barrier: 82.8 ± 2.1 kcal/mol
Reaction energy: 46.3 ± 0.6 kcal/mol

Reactant: C=C(S)/C=C\C.CC1(C)C=CS1
Product: C[C@H]1C=C(S)C[C@H]2SC(C)(C)[C@@H]12
Barrier: 29.1 ± 0.8 kcal/mol
Reaction energy: -44.9 ± 0.8 kcal/mol

Reactant: C=C(C#N)C(CC)CCC
Product: C=C1C(=N)CCC1CCC
Barrier: 92.8 ± 2.1 kcal/mol
Reaction energy: 0.0 ± 0.7 kcal/mol

Reactant: C=C(C)OC(=O)C(=S)CO
Product: CC12C[S+]1C(CO)=C([O-])O2
Barrier: 29.9 ± 0.8 kcal/mol
Reaction energy: 19.8 ± 0.7 kcal/mol

Reactant: C=C(C)OC(=O)C(=S)CO
Product: C#CC.O=C(O)C(=S)CO
Barrier: 56.2 ± 0.7 kcal/mol
Reaction energy: 26.8 ± 0.7 kcal/mol

Reactant: C=C(C)OC(=O)C(=S)CO
Product: C=C(C)OC(=O)C1(S)CO1
Barrier: 62.2 ± 2.1 kcal/mol
Reaction energy: 14.0 ± 0.7 kcal/mol

Reactant: C[SiH](CO)[Si](C)(C)N=O
Product: C[Si](C)=[N+]([O-])C[SiH](C)O
Barrier: 44.1 ± 2.1 kcal/mol
Reaction energy: -37.2 ± 2.1 kcal/mol

Reactant: C[SiH](CO)[Si](C)(C)N=O
Product: C[Si](C)(O)[Si](C)(C)N=O
Barrier: 60.1 ± 2.1 kcal/mol
Reaction energy: -49.4 ± 2.1 kcal/mol